Easiest reactions found, calculated (gas phase, no zero-point energy; relative to separate molecules; products apart, ions in contact; closed-shell steps only; from a machine-learned potential)

reaction, reaction energy, barrier (eV)
C=C=C1OC1=S.C[C@@H]1N2N[C@@]12O >> C/C(O[C@@]12NN1[C@H]2C)=C1/OC1=S  -1.31 ± 0.04  2.31 ± 0.04
CCC(S)(C=O)ON >> CC[C@@]1(ON)S[C@@H]1O  0.20 ± 0.02  1.69 ± 0.02
CCC(S)(C=O)ON >> CCC(=S)C=O.NO  0.68 ± 0.03  1.84 ± 0.02
CCC(S)(C=O)ON >> CC/C(S)=C/O.N=O  1.35 ± 0.02  2.09 ± 0.02
CCC(S)(C=O)ON >> CC[C@@]1(S)ON[C@H]1O  0.42 ± 0.02  2.15 ± 0.02
CCC(S)(C=O)ON >> CC.NOC(=S)C=O  0.64 ± 0.02  3.36 ± 0.02
C/C(O)=C(/O)F.C=COOC#N >> C[C@@H](OOC#N)[C@@](C)(O)C(=O)F  -2.16 ± 0.04  0.86 ± 0.04
C/C(O)=C(/O)F.C=COOC#N >> C[C@@H](OOC#N)[C@](C)(O)C(=O)F  -2.20 ± 0.04  0.91 ± 0.04
N=C1OOC1=O.O/N=C1\CCO1 >> CCOC(=N/O)/N=C1/OOC1=O  -0.99 ± 0.04  3.91 ± 0.04
Cc1ccc(CC(C)(N)[O-])cc1 >> CC(N)=O.[CH2-]c1ccc(C)cc1  -0.09 ± 0.04  0.65 ± 0.04
Cc1ccc(CC(C)(N)[O-])cc1 >> Cc1c[c-]c(CC(C)(N)O)cc1  0.67 ± 0.04  0.71 ± 0.04
Cc1ccc(CC(C)(N)[O-])cc1 >> Cc1ccc([CH-]C(C)(N)O)cc1  0.50 ± 0.04  1.70 ± 0.04
CC(CO)C(=O)Cl >> CC1COC1=O.Cl  0.56 ± 0.02  1.52 ± 0.02
CC(CO)C(=O)Cl >> CC(=C=O)CO.Cl  1.31 ± 0.02  1.69 ± 0.02
CC(CO)C(=O)Cl >> C/C=C(\O)Cl.C=O  1.70 ± 0.02  2.02 ± 0.02
CC(CO)C(=O)Cl >> C[C@@H]1CO[C@@]1(O)Cl  0.80 ± 0.02  2.53 ± 0.02
CC(CO)C(=O)Cl >> C=C(C)C(=O)Cl.O  0.47 ± 0.02  2.55 ± 0.02
CC(CO)C(=O)Cl >> C/C(CO)=C(\O)Cl  0.84 ± 0.02  3.54 ± 0.02
CC(CO)C(=O)Cl >> C=O.CCC(=O)Cl  0.86 ± 0.02  4.13 ± 0.02
CC[C@@H](OC)[C@H](N)Cl >> CCC(C=N)OC.Cl  0.79 ± 0.02  1.01 ± 0.03
CC[C@@H](OC)[C@H](N)Cl >> CC/C(=C/N)OC.Cl  0.79 ± 0.02  1.24 ± 0.02
CC[C@@H](OC)[C@H](N)Cl >> CC[C@H](N)[C@H](Cl)OC  -0.01 ± 0.02  2.50 ± 0.02
CC[C@@H](OC)[C@H](N)Cl >> C/C=C/C(N)Cl.CO  0.73 ± 0.02  3.46 ± 0.02
CO[C@@H](C)[C@H]1[C@H](C)[C@@H]1C >> C=C[C@@H](C)C[C@H](C)OC  -0.18 ± 0.02  3.51 ± 0.09